Loss of formaldehyde: 10 computed examples (gas phase, no zero-point energy; products apart; closed-shell steps only)

barrier, reaction energy in eV
CC(CF)/N=C/CCO → C=CNC(C)CF.C=O: 1.52 ± 0.03, 1.09 ± 0.03
C=C=NC(C)(CC)OC → C=C/N=C(\C)CC.C=O: 1.88 ± 0.03, 0.28 ± 0.03
CN(S)C(CCl)NCO → C=O.CN(S)C(N)CCl: 1.89 ± 0.03, 0.71 ± 0.03
OCN=C=C=S → C=O.N=C=C=S: 2.15 ± 0.09, 0.78 ± 0.09
CO/C(SC)=C(\C=O)CCO → C=C(C=O)C(OC)SC.C=O: 2.31 ± 0.03, 1.05 ± 0.03
C=CCC(C=O)C(=C)O → C=C/C=C/C(=C)O.C=O: 2.92 ± 0.02, 0.95 ± 0.02
CN/C(F)=C(\C)CO → C/C=C(/F)NC.C=O: 2.94 ± 0.02, 0.88 ± 0.02
CC(CO)C(C)(C)ON → C=O.CCC(C)(C)ON: 3.11 ± 0.03, 0.81 ± 0.03
CO/C(SC)=C(\C=O)CCO → C=O.CO/C(SC)=C(/C)C=O: 4.00 ± 0.03, 0.85 ± 0.03
NC(=O)C(O)C=O → C=O.NC(=O)C=O: 4.78 ± 0.02, 1.16 ± 0.02